Substituent effects on [R]CCS(=O)(=O)C=C ([1,3] hydrogen shift), calculated (gas phase, electronic energies; closed-shell steps only; lowest routes found; ±0.7 kcal/mol)

R = cyano: C=CS(=O)(=O)CCC#N → C=C=S(=O)(O)CCC#N

R,barrier / kcal/mol,reaction energy / kcal/mol
dimethylamino,65,50
oxiranyl,65,56
trimethylsilyl,66,56
mercapto,66,57
cyclobutyl,66,58
formyl,66,56
aminomethyl,67,58
acetyl,67,55
cyano,67,57
2-thienyl,67,58
difluoromethyl,69,58
allyl,70,59